Loss of hydrogen bromide, calculated (gas phase, no zero-point energy; products apart; closed-shell steps only)

barrier, reaction energy in kJ/mol
C=C1C[C@](Br)(OC)[C@@H]1O → Br.C=C1C=C(OC)C1O: 160 ± 3, 91 ± 3
C[C@H](Br)[C@@](C)(CO)CS → Br.C=CC(C)(CO)CS: 224 ± 3, 97 ± 3
Br[C@H]1C[C@@]12C=NC2 → Br.C1=CC12C=NC2: 311 ± 9, 171 ± 2
C[C@H]1[C@H](P)[C@@]1(C)Br → Br.C=C1[C@@H](C)[C@@H]1P: 250 ± 2, 129 ± 2
CCC1(Br)OCC=C1Cl → Br.CCc1occc1Cl: 97 ± 3, 23 ± 3
C[C@H]1[C@H](P)[C@@]1(C)Br → Br.CC1=C(P)C1C: 264 ± 2, 161 ± 2
CCC1(Br)OCC=C1Cl → Br.C/C=C1\OCC=C1Cl: 117 ± 3, 75 ± 3
COCC(C)C(=O)Br → Br.COCC(C)=C=O: 165 ± 3, 128 ± 2
CC(=O)C(=N)C1(Br)CN1 → Br.CC(=O)C(=N)C1=NC1: 173 ± 3, 107 ± 3
C=C[C@H](Br)[C@@](C)(Cl)CN → Br.C=C=CC(C)(Cl)CN: 265 ± 3, 123 ± 3
CNOC(C)/C(F)=C\OBr → Br.CNO/C(C)=C(/F)C=O: 68 ± 9, -112 ± 3
CO[SiH2]C(C)(F)Br → Br.C=C(F)[SiH2]OC: 217 ± 2, 88 ± 2